Isomers, calculated energies in kcal/mol (gas phase, no zero-point energy; best shapes found; ±0.8 kcal/mol)

isomer,energy
N=C[BH-](CC=O)[S+](CN)C1CO1,0
N=C[BH-](C1CO1)[S+](CN)CC=O,3
N=C/[B-](=C/CO)[S+](CN)C1CO1,17
N=C[BH-](C1CO1)[S+](CN)C1CO1,24